Easiest reactions found, calculated (electronic energies, gas phase; reactants and products apart; closed-shell steps only; from a machine-learned potential)

Reactions of C/C=N/[C@@]12CC[C@@H]1[C@]2(C)F

| product | barrier (kJ/mol) | reaction energy (kJ/mol) | kind |
|---|---|---|---|
| C=C(F)C1CC/C1=N/CC | 182 ± 3 | -20 ± 3 |  |
| CC/N=C1\CC=CC1(C)F | 188 ± 3 | -111 ± 3 |  |
| C=C(F)C1CC/C1=N\CC | 241 ± 3 | -19 ± 3 |  |
| C=C/N=C1\CCCC1(C)F | 261 ± 3 | -121 ± 3 |  |
| CC/N=C1/CC=CC1(C)F | 264 ± 3 | -106 ± 3 |  |
| CC/N=C1/CC/C1=C(/C)F | 272 ± 3 | -23 ± 3 |  |

* * *

Reactions of FC1=CC(Cl)O1.O=C(Cl)C1CO1

| product | barrier (kJ/mol) | reaction energy (kJ/mol) | kind |
|---|---|---|---|
| F[C@@]1(O[C@H](Cl)[C@H]2CO2)C=C(Cl)O1 | 218 ± 4 | -29 ± 4 | addition |

* * *

Reactions of CC[SiH](C)S.FC1=CBNO1

| product | barrier (kJ/mol) | reaction energy (kJ/mol) | kind |
|---|---|---|---|
| CC[Si@@H](C)S[C@@]1(F)CBNO1 | 176 ± 3 | -55 ± 3 | addition |
| CC[Si@@H](C)S[C@]1(F)CBNO1 | 189 ± 3 | -55 ± 3 | addition |
| CC[Si@@](C)(S)[C@@H]1BNO[C@H]1F | 211 ± 3 | -118 ± 3 | addition |
| B1C=CON1.CC[Si](C)(F)S | 215 ± 3 | -230 ± 3 |  |
| C[C@@H]([Si@@H](C)S)[C@]1(F)CBNO1 | 353 ± 3 | -85 ± 3 | addition |

* * *

Reactions of C[C@@]1(O)[C@H]2C[C@H](O2)C1(N)N

| product | barrier (kJ/mol) | reaction energy (kJ/mol) | kind |
|---|---|---|---|
| C=CC(C)(O)C(N)(N)C=O | 221 ± 3 | -36 ± 3 |  |
| C=CC(N)(N)C(C)(O)C=O | 225 ± 3 | -45 ± 3 |  |
| C[C@H]1C[C@@H]2O[C@@]1(O)C2(N)N | 308 ± 3 | -30 ± 3 |  |
| C=C1[C@H]2C[C@H](O2)C1(N)N.O | 312 ± 3 | 81 ± 3 | loss of water |

* * *

Reactions of CCC/C(F)=N/P

| product | barrier (kJ/mol) | reaction energy (kJ/mol) | kind |
|---|---|---|---|
| CCCC#N.FP | 193 ± 2 | -7 ± 2 |  |
| CCC/C(F)=[NH+]/[PH-] | 244 ± 2 | 114 ± 2 | [1,2] hydrogen shift |
| CCCC(F)N=P | 258 ± 2 | 47 ± 2 | [1,3] hydrogen shift |
| CCCF.[C-]#[N+]P | 426 ± 2 | 137 ± 2 |  |

* * *

Reactions of CC=C=C(Br)C(=O)OC

| product | barrier (kJ/mol) | reaction energy (kJ/mol) | kind |
|---|---|---|---|
| CC#C/C(Br)=C(\O)OC | 220 ± 3 | 84 ± 3 | [1,5] hydrogen shift |
| COc1oc(C)cc1Br | 245 ± 3 | -39 ± 3 |  |
| CC#CC(Br)=C=O.CO | 283 ± 3 | 178 ± 3 | loss of methanol |
| CO/C(O)=C(\Br)C1=CC1 | 284 ± 3 | 165 ± 3 |  |
| C=C/C=C(/Br)C(=O)OC | 286 ± 3 | -54 ± 3 | [1,3] hydrogen shift |
| C=CC#CBr.COC=O | 361 ± 3 | 141 ± 3 |  |
| C=O.CC=C=C(Br)[C]O | 422 ± 3 | 323 ± 3 | loss of formaldehyde |

* * *

Reactions of C=CC(C)(CC)/N=N/C

| product | barrier (kJ/mol) | reaction energy (kJ/mol) | kind |
|---|---|---|---|
| C=NN1[C@@H](C)[C@]1(C)CC | 204 ± 3 | 40 ± 3 |  |
| C=NN1[C@@H](C)[C@@]1(C)CC | 205 ± 3 | 33 ± 3 |  |
| C=C.C=C/C(C)=N/NC | 208 ± 3 | 87 ± 3 | loss of ethylene |
| C=CC(C)(CC)NN=C | 273 ± 3 | 4 ± 3 | [1,3] hydrogen shift |

* * *

Reactions of O=C1OC(Br)=C2CCCC12

| product | barrier (kJ/mol) | reaction energy (kJ/mol) | kind |
|---|---|---|---|
| O=CC1=C(C(=O)Br)CCC1 | 229 ± 3 | -2 ± 3 |  |
| O=C=C1CCCC1C(=O)Br | 240 ± 3 | 18 ± 3 |  |
| C=CCC1=CC(=O)OC1Br | 300 ± 9 | 14 ± 3 |  |
| Oc1oc(Br)c2c1CCC2 | 329 ± 3 | 51 ± 3 | [1,3] hydrogen shift |